Computed reactions, easiest found (electronic energies, gas phase; products apart; closed-shell steps only; from a machine-learned potential)

{
  "reactant": "C[C@@H](C#CN)[C@@](F)(Br)CN",
  "reactions_kj_mol": [
    {
      "product": "C[C@H]1[C@@H]([C]N)NC[C@]1(F)Br",
      "barrier": 232,
      "reaction_energy": 13,
      "error": 3
    },
    {
      "product": "C[C@H]1C=C(N)NC[C@]1(F)Br",
      "barrier": 337,
      "reaction_energy": -168,
      "error": 3
    }
  ]
}

---

{
  "reactant": "C=C1[C@@H](N)[C@]1(CO)C(S)S",
  "reactions_kj_mol": [
    {
      "product": "C/C(C=N)=C(\\CO)C(S)S",
      "barrier": 128,
      "reaction_energy": -94,
      "error": 3
    },
    {
      "product": "C=C1[C@@H](N)[C@@]1(C=S)CO.S",
      "barrier": 199,
      "reaction_energy": 65,
      "error": 3,
      "type": "loss of hydrogen sulfide"
    },
    {
      "product": "C[C@]12S[C@@H](S)[C@@]1(CO)[C@@H]2N",
      "barrier": 216,
      "reaction_energy": -65,
      "error": 9
    },
    {
      "product": "C=O.CC1=C(C(S)S)C1N",
      "barrier": 229,
      "reaction_energy": 120,
      "error": 3,
      "type": "loss of formaldehyde"
    },
    {
      "product": "C=C(/C(=C/N)CO)C(S)S",
      "barrier": 238,
      "reaction_energy": -94,
      "error": 3
    },
    {
      "product": "C[C@@]12OC[C@]1(C(S)S)[C@@H]2N",
      "barrier": 296,
      "reaction_energy": -4,
      "error": 3
    }
  ]
}

---

{
  "reactant": "C=C/C(Cl)=C(\\C)OC(=O)O",
  "reactions_kj_mol": [
    {
      "product": "C=CC(Cl)C(C)=O.O=C=O",
      "barrier": 163,
      "reaction_energy": -50,
      "error": 3,
      "type": "loss of carbon dioxide"
    },
    {
      "product": "C=C/C(Cl)=C(\\C)O.O=C=O",
      "barrier": 166,
      "reaction_energy": -46,
      "error": 3,
      "type": "loss of carbon dioxide"
    },
    {
      "product": "C=C=C(Cl)C=C.O=C(O)O",
      "barrier": 268,
      "reaction_energy": 116,
      "error": 3
    }
  ]
}